Computed reactions and barriers (gas phase, no zero-point energy; relative to the pair in contact; products in contact; closed-shell steps only)

reactant: O=[CH:2][CH:1]=[CH2:3].[Cl-]
product: O=[C:2]1[CH2:1][CH2:3]1.[Cl-]
bonds: broken C2–H4; formed C1–H4, C2–C3
reaction energy: 0.82 ± 0.02 eV
barrier: 3.03 ± 0.02 eV

reactant: C=[CH:1][CH:2]=O.[Cl-]
product: C=[CH2:1].[Cl-].[O+]#[C-:2]
bonds: broken C1–C2, C2–H3; formed C1–H3
reaction energy: 0.27 ± 0.02 eV
barrier: 3.05 ± 0.02 eV


reactant: C[C:1]#C/C=C/C=O.[Cl-:2]
product: C[C:1](=C=C/C=C\[O-])[Cl:2]
bonds: formed C1–Cl2
reaction energy: 0.59 ± 0.02 eV
barrier: 0.63 ± 0.02 eV

reactant: O=C/C=C/C#[C:1][CH3:2].[Cl-:3]
product: O=C/C=C/C#[C-:1].[CH3:2][Cl:3]
bonds: broken C1–C2; formed C2–Cl3
reaction energy: 1.93 ± 0.02 eV
barrier: 4.30 ± 0.03 eV


reactant: C=[CH:2][CH2:1]/C=C\C=O.[Cl-:3]
product: C=[CH:2][Cl:3].[O-]/C=C/C=[CH2:1]
bonds: broken C1–C2; formed C2–Cl3
reaction energy: 1.61 ± 0.02 eV
barrier: 2.47 ± 0.02 eV

reactant: O=C/C=[CH:1]\[CH2:2]C=[CH2:3].[Cl-:4]
product: C(=[CH2:2])[CH2:3][Cl:4].O=CC=[CH-:1]
bonds: broken C1–C2; formed C3–Cl4
reaction energy: 2.91 ± 0.02 eV
barrier: 3.20 ± 0.02 eV


reactant: N#[C:2]/[CH:1]=C\C=O.[Cl-:3]
product: N#[C-:2].O=C/C=[CH:1]\[Cl:3]
bonds: broken C1–C2; formed C1–Cl3
reaction energy: 1.62 ± 0.02 eV
barrier: 2.13 ± 0.02 eV

reactant: N#C/C=[CH:1]\[CH:2]=[O:3].[Cl-:4]
product: N#C/C=[C-:1]\[CH:2]([OH:3])[Cl:4]
bonds: broken C1–H5; formed C2–Cl4, O3–H5
reaction energy: 2.03 ± 0.02 eV
barrier: 2.70 ± 0.02 eV

reactant: N#[C:4]/[CH:1]=[CH:2]\[CH:3]=O.[Cl-:5]
product: N#[C-:4].O=[CH:3][Cl:5].[CH:1]#[CH:2]
bonds: broken C1–C4, C2–C3; formed C3–Cl5
reaction energy: 2.65 ± 0.02 eV
barrier: 3.91 ± 0.02 eV


reactant: O=C/C=[CH:1]/[O:2]C(F)(F)F.[Cl-:3]
product: FC(F)(F)[O-:2].O=C/C=[CH:1]/[Cl:3]
bonds: broken C1–O2; formed C1–Cl3
reaction energy: 0.16 ± 0.03 eV
barrier: 0.74 ± 0.03 eV

reactant: O=C/C=C/[O:1][C:2](F)(F)F.[Cl-:3]
product: F[C:2](F)(F)[Cl:3].O=C/C=C/[O-:1]
bonds: broken O1–C2; formed C2–Cl3
reaction energy: 0.79 ± 0.03 eV
barrier: 2.22 ± 0.03 eV

reactant: O=[CH:2]/[CH:1]=C/OC(F)(F)F.[Cl-]
product: FC(F)(F)OC=[CH2:1].[Cl-].[O+]#[C-:2]
bonds: broken C1–C2, C2–H3; formed C1–H3
reaction energy: 0.07 ± 0.03 eV
barrier: 2.52 ± 0.03 eV

reactant: O=[CH:3]/[CH:2]=[CH:1]/[O:4]C(F)(F)F.[Cl-:5]
product: FC(F)(F)[O-:4].O=[CH:3][Cl:5].[CH:1]#[CH:2]
bonds: broken C1–O4, C2–C3; formed C3–Cl5
reaction energy: 0.94 ± 0.03 eV
barrier: 2.57 ± 0.03 eV


reactant: C#[C:2][CH2:1]/C=C/C=O.[Cl-:3]
product: C#[C-:2].O=C/C=C/[CH2:1][Cl:3]
bonds: broken C1–C2; formed C1–Cl3
reaction energy: 2.32 ± 0.02 eV
barrier: 2.68 ± 0.02 eV

reactant: C#[C:3][CH2:2]/C=[CH:1]/C=O.[Cl-:4]
product: C#[C-:3].O=C[CH:1](C=[CH2:2])[Cl:4]
bonds: broken C2–C3; formed C1–Cl4
reaction energy: 2.41 ± 0.02 eV
barrier: 3.07 ± 0.02 eV